Computed reactions and barriers (gas phase, electronic energies; reactants and products apart; machine-learned potential, ±0.6 kcal/mol)

C1COC(=[C:2]([OH:1])[OH:3])N1 → C1COC(=[C:2]=[O:3])N1.[OH2:1] (loss of water): broken O1–C2, O3–H4; formed O1–H4; barrier 53 kcal/mol, reaction energy 25 kcal/mol

S[C:2]1([F:1])OCC[SiH2:3][O:4]1 → S[C:2](OCC[SiH2:3][F:1])=[O:4] (rearrangement): broken F1–C2, Si3–O4; formed F1–Si3; barrier 22 kcal/mol, reaction energy -26 kcal/mol

F[C:1]1([SH:2])OCC[SiH2:3][O:4]1 → F[C:1](OCC[SiH2:3][SH:2])=[O:4] (rearrangement): broken C1–S2, Si3–O4; formed S2–Si3; barrier 33 kcal/mol, reaction energy -5 kcal/mol

C1C[SiH2]O[C:2]([F:1])([SH:3])O1 → C1C[SiH2]O[C:2](=[S:3])O1.[FH:1] (loss of hydrogen fluoride): broken F1–C2, S3–H4; formed F1–H4; barrier 36 kcal/mol, reaction energy 7 kcal/mol

F[C:1]1([SH:2])OCC[SiH2][O:3]1 → F[C:1](OCC[SiH2][OH:3])=[S:2] (rearrangement): broken C1–O3, S2–H4; formed O3–H4; barrier 43 kcal/mol, reaction energy 0 kcal/mol

F[C:1]1([SH:2])O[SiH2]CC[O:3]1 → F[C:1](O[SiH2]CC[OH:3])=[S:2] (rearrangement): broken C1–O3, S2–H4; formed O3–H4; barrier 44 kcal/mol, reaction energy 7 kcal/mol

C([CH3:3])#[C:4]C1CC1.O=C=NS[CH:1]=[O:2] → O=C=NS[CH:1]([OH:2])[C:4](=C=[CH2:3])C1CC1 (addition): broken C3–H5; formed C1–C4, O2–H5; barrier 33 kcal/mol, reaction energy -7 kcal/mol

C[C:3]#[C:4]C1CC1.O=C=N[S:1][CH:2]=O → C/[C:3]([CH:2]=O)=[C:4](\C1CC1)[S:1]N=C=O (two become one): broken S1–C2; formed S1–C4, C2–C3; barrier 38 kcal/mol, reaction energy -31 kcal/mol

C([CH3:3])#[C:4]C1CC1.O=CSN=[C:2]=[O:1] → O=CS/N=[C:2](/[OH:1])[C:4](=C=[CH2:3])C1CC1 (addition): broken C3–H5; formed O1–H5, C2–C4; barrier 44 kcal/mol, reaction energy -8 kcal/mol

C[C:3]#C[CH:4]1CC1.O=CSN=[C:2]=[O:1] → C[C:3](=C=[C:4]1CC1)/[C:2](=N\SC=O)[OH:1] (addition): broken C4–H5; formed O1–H5, C2–C3; barrier 48 kcal/mol, reaction energy -2 kcal/mol

C[C:3]#C[CH:4]1C[CH2:5]1.O=CSN=[C:2]=[O:1] → C[C:3]1=C=[CH:4]C[CH2:5][O:1]/[C:2]1=N/SC=O (two become one): broken C4–C5; formed O1–C5, C2–C3; barrier 53 kcal/mol, reaction energy -6 kcal/mol